Computed reactant, transition state and product (gas phase, no zero-point energy; ±0.03 eV)

C=C1O[C@]2(C)C=CC[C@@]1(S)C2 → CC1=C[C@@H]2CC(=O)[C@](S)(C1)C2 ([3,3] sigmatropic shift)

Start (Å)
C 0.55 -0.56 -2.62
C 0.31 -0.42 -1.32
O -0.71 -1.08 -0.69
C -0.80 -0.58 0.67
C -1.47 -1.64 1.51
C -1.55 0.73 0.65
C -0.95 1.84 0.21
C 0.48 1.84 -0.25
C 1.06 0.42 -0.30
S 2.83 0.58 -0.60
C 0.67 -0.31 0.99
H -0.09 -1.17 -3.24
H 1.40 -0.06 -3.06
H -2.48 -1.81 1.15
H -0.91 -2.57 1.45
H -1.51 -1.32 2.55
H -2.59 0.74 0.95
H -1.48 2.78 0.18
H 0.55 2.29 -1.25
H 1.09 2.46 0.42
H 3.08 -0.73 -0.76
H 0.81 0.30 1.88
H 1.21 -1.25 1.09

Saddle point (Å), 1.60 eV above the start
C -0.09 0.18 -2.43
C 0.35 -0.49 -1.30
O -0.21 -1.52 -0.84
C -0.73 -0.49 0.97
C -1.39 -1.55 1.77
C -1.47 0.54 0.36
C -0.84 1.50 -0.40
C 0.65 1.70 -0.31
C 1.20 0.27 -0.27
S 2.99 0.27 -0.53
C 0.76 -0.34 1.06
H -0.86 -0.28 -3.03
H 0.46 1.00 -2.85
H -2.46 -1.61 1.57
H -0.94 -2.52 1.55
H -1.25 -1.35 2.84
H -2.55 0.46 0.34
H -1.44 2.25 -0.91
H 1.02 2.25 -1.17
H 0.94 2.26 0.59
H 3.13 -1.06 -0.52
H 1.05 0.31 1.89
H 1.21 -1.32 1.22

Product (Å), -0.78 eV from the start
C -0.47 0.20 -2.05
C 0.68 -0.63 -1.51
O 1.05 -1.70 -1.92
C -0.81 -0.27 1.08
C -1.50 -0.96 2.21
C -1.44 0.53 0.22
C -0.72 1.21 -0.92
C 0.72 1.53 -0.47
C 1.28 0.11 -0.30
S 3.08 0.06 -0.32
C 0.68 -0.50 0.97
H -1.32 -0.43 -2.31
H -0.13 0.71 -2.96
H -2.56 -0.72 2.24
H -1.40 -2.05 2.12
H -1.06 -0.68 3.17
H -2.52 0.67 0.30
H -1.25 2.10 -1.25
H 1.26 2.06 -1.25
H 0.76 2.10 0.45
H 3.15 -1.24 -0.68
H 1.19 -0.08 1.84
H 0.88 -1.58 0.98

Bond lengths, start to saddle to product (Å; atoms in order): O3-C4 1.46, 2.14, 3.81; C1-C7 4.00, 2.53, 1.54